Partners for C=C=Cc1ccc(N)cc1: lowest computed barriers found (electronic energies, gas phase; relative to separate molecules; closed-shell steps only; ±0.04 eV)

| partner | products | barrier (eV) | reaction energy (eV) |
|---|---|---|---|
| water | C=C(O)Cc1ccc(N)cc1 | 2.42 | -1.15 |
| vinyl alcohol | C=C1C=C2C=CC(N)=C[C@@H]2[C@@H](O)C1 | 1.08 | -1.31 |
| methyl vinyl ether | C=C1C=C2C=CC(N)=C[C@@H]2[C@@H](OC)C1 | 1.16 | -1.28 |
| hydrazine | N[NH2+]C/[C-]=C/c1ccc(N)cc1 | 2.01 | 1.64 |
| pyrrole | C=C[C@@H](c1ccc(N)cc1)[C@@H]1C=CN=C1 | 1.93 | -0.60 |